N/C=C\C=O with 5 partners: lowest calculated barriers found (gas phase, electronic energies; reactants and products apart; closed-shell steps only)

| partner | products | barrier (kJ/mol) | reaction energy (kJ/mol) |
|---|---|---|---|
| phosphaethene | NC1C=COPC1 | 76 ± 2 | -134 ± 2 |
| methanethiol | CSC(N)/C=C\O | 108 ± 2 | -17 ± 2 |
| methyl vinyl ether | CO[C@@H]1C[C@@H](N)C=CO1 | 125 ± 3 | -76 ± 3 |
| hydroxylamine | N/C=C\C(O)NO | 162 ± 2 | -15 ± 2 |
| trimethylphosphine | C.CP(C)C(=O)/C=C\N | 363 ± 9 | -13 ± 3 |